Lowest calculated barriers found (gas phase, no zero-point energy; products apart; machine-learned potential)

**C=C(C)/C=C(\S)P(C)COC**
- COCP(C)C(=S)C=C(C)C: Ea = 21 ± 1 kcal/mol; reaction energy -5 ± 1 kcal/mol
- COCP(C)C1(S)C=C(C)C1: Ea = 45 ± 1 kcal/mol; reaction energy 7 ± 1 kcal/mol

**COC1(CC=S)CC(C)=C1Br**
- C=CSC1(C)CC(OC)=C1Br: Ea = 35 ± 1 kcal/mol; reaction energy 1 ± 1 kcal/mol
- C=O.CC1CC(CC=S)=C1Br: Ea = 50 ± 1 kcal/mol; reaction energy 14 ± 1 kcal/mol
- COC1(/C=C/S)CC(C)=C1Br: Ea = 62 ± 1 kcal/mol; reaction energy 1 ± 1 kcal/mol
- CO/C(=C\C=S)C/C(C)=C/Br: Ea = 70 ± 1 kcal/mol; reaction energy -9 ± 1 kcal/mol
- CO[C@]12C=CS[C@](C)(C1)[C@@H]2Br: Ea = 70 ± 1 kcal/mol; reaction energy -19 ± 1 kcal/mol

**C#CN(C)[C@H]1C[C@@H]1C**
- CN1[C]C[C@]2(C)C[C@H]12: Ea = 54 ± 1 kcal/mol; reaction energy -9 ± 1 kcal/mol
- C=C=NC.CC1=CC1: Ea = 61 ± 1 kcal/mol; reaction energy 28 ± 1 kcal/mol
- C=C=NC.CC1C=C1: Ea = 61 ± 1 kcal/mol; reaction energy 32 ± 1 kcal/mol
- C=C1[C@H]2[C@H](C)[C@H]2N1C: Ea = 97 ± 2 kcal/mol; reaction energy -13 ± 1 kcal/mol

**C#CC1=COC1=N**
- C#CC(=C=N)C=O: Ea = 14 ± 1 kcal/mol; reaction energy -13 ± 1 kcal/mol
- C#CC#C.N=C=O: Ea = 55 ± 1 kcal/mol; reaction energy -5 ± 1 kcal/mol
- C=C=C=COC#N: Ea = 55 ± 1 kcal/mol; reaction energy 3 ± 1 kcal/mol

**N=CC=C=NO[SiH]1CN(N)C1**
- N=CC=C=N[Si]1(O)CN(N)C1: Ea = 36 ± 2 kcal/mol; reaction energy -76 ± 1 kcal/mol
- C=NC[SiH](N)ON=C=CC=N: Ea = 43 ± 1 kcal/mol; reaction energy -53 ± 1 kcal/mol

**C=C(OC)OC#CCO**
- C#COC.O=C=CCO: Ea = 47 ± 1 kcal/mol; reaction energy 9 ± 1 kcal/mol
- C=C(OC)C(=C=O)CO: Ea = 56 ± 1 kcal/mol; reaction energy -44 ± 1 kcal/mol
- C=C=C(O)OC(=C)OC: Ea = 61 ± 1 kcal/mol; reaction energy -13 ± 1 kcal/mol
- C#COC(=C)OC.C=O: Ea = 81 ± 1 kcal/mol; reaction energy 20 ± 1 kcal/mol